Calculated reactions (gas phase, no zero-point energy; products apart; machine-learned potential, ±3 kJ/mol)

C[SiH]1C2=C1[NH:4][O:3][C:1]2=[C:2]=O → C[SiH]1C(=[C:1]=[O:3])C1=[NH:4].[O+]#[C-:2] (loss of carbon monoxide): broken C1-C2, O3-N4; activation energy 21 kJ/mol, ΔE = -256 kJ/mol